Lowest calculated barriers found (gas phase, electronic energies; products apart; machine-learned potential, ±0.8 kcal/mol)

reaction, barrier, reaction energy (kcal/mol)
C=C1NC(SNC)=C(C#N)O1>>C=C1NC(=S)C(C#N)O1.C=N  42.0  2.1
C=C1NC(SNC)=C(C#N)O1>>CNSc1nc(C)oc1C#N  60.2  -25.5
C=C1NC(SNC)=C(C#N)O1>>C=c1nc(SNC)c(=C=N)o1  103.8  16.1